Easiest reactions found, calculated (gas phase, electronic energies; relative to separate molecules; products apart, ions in contact; closed-shell steps only; from a machine-learned potential)

reaction, reaction energy, barrier (kJ/mol)
C[C@@]1(C2=C[C@@]2(N=[N-])[N+]#N)CN1 >> CC1(C2=C=C2)CN1.N#N.N#N  -226 ± 4  18 ± 3
C[C@@]1(C2=C[C@@]2(N=[N-])[N+]#N)CN1 >> C=[NH+][C-](C)C1=CC1(N=[N-])[N+]#N  24 ± 3  181 ± 3
CC(C)C1CCC(=S)C1 >> C=C(S)CCC=C(C)C  83 ± 3  251 ± 3
CC(C)C1CCC(=S)C1 >> CC(C)C1CC=C(S)C1  11 ± 3  257 ± 3
CC(C)C1CCC(=S)C1 >> C=CC(=S)CCC(C)C  68 ± 3  437 ± 3
CCC(F)=C=O.CP(C)SCN >> CCC(F)(C(=O)SCN)P(C)C  -154 ± 4  107 ± 4
C=C(C)C(C)(P)CCC >> C=C(C)C(C)=P.CCC  62 ± 3  359 ± 3
C=C(C)C(C)(P)CCC >> C[C@@H]1C[C@@H](C)[C@@](C)(P)C1  -73 ± 3  432 ± 3
C=C(C)C(C)(P)CCC >> C[C@@H]1CCCC[C@@]1(C)P  -83 ± 3  443 ± 3
C/C=N/CBr.CNOC(C)=O >> C=C(ONC)OC(C)NCBr  79 ± 3  171 ± 3
C/C=N/CBr.CNOC(C)=O >> CNO[C@@](C)(O)[C@H](C)/N=C/Br  9 ± 3  212 ± 3
C/C=N/CBr.CNOC(C)=O >> CNO[C@@H](C)O[C@@H](C)/N=C/Br  37 ± 3  237 ± 3
NCC#COC#CC1=NC1F >> NCC1=C2OC2=C=C2C(F)N21  162 ± 3  248 ± 3
C=CC1(C)OC=NC1=O >> C=CC1(C)O/C1=N/C=O  151 ± 3  176 ± 3
C=CC1(C)OC=NC1=O >> CC1=CCN(C=O)C1=O  -104 ± 3  234 ± 3
C=CC1(C)OC=NC1=O >> CC1=CCC(N=C=O)O1  -23 ± 3  253 ± 3
C=CC1(C)OC=NC1=O >> [C-]#[N+]C(=O)C(C)(O)C=C  123 ± 3  303 ± 3
C=CC1(C)OC=NC1=O >> C=CC(=C)C(=O)NC=O  17 ± 3  320 ± 3
C=CC1(C)OC=NC1=O >> C/C=C(/C)C(=O)N=C=O  -47 ± 3  376 ± 3
F[C@@H]1OCN[C@H](Br)O1 >> Br.FC1OC=NCO1  28 ± 3  63 ± 3
F[C@@H]1OCN[C@H](Br)O1 >> O=CNC/[O+]=C\F.[Br-]  263 ± 9  337 ± 9
CCC(=O)C(C)(C)OCO >> CCC1(O)OCOC1(C)C  -21 ± 2  167 ± 2
CCC(=O)C(C)(C)OCO >> C=O.CCC(=O)C(C)(C)O  53 ± 2  199 ± 2
CCC(=O)C(C)(C)OCO >> CCC(O)=C(C)C.O=CO  8 ± 2  242 ± 2
CCC(=O)C(C)(C)OCO >> CC.CC1(C)OCOC1=O  -15 ± 2  291 ± 2
CCC(=O)C(C)(C)OCO >> CC(C=O)C(C)(C)OCO  37 ± 2  340 ± 2
C=CCC(C)(CCO)OC >> C=CC.CO/C(C)=C/CO  75 ± 2  259 ± 2
C=CCC(C)(CCO)OC >> COC1(C)CCCOCC1  -42 ± 2  266 ± 2
C=CCC(C)(CCO)OC >> C=C/C=C(/C)CCO.CO  51 ± 2  276 ± 2
C=CCC(C)(CCO)OC >> C=CCC(C)CCO.C=O  56 ± 2  370 ± 9
C=CCC(C)(CCO)OC >> C=CCC(C)(C)OC.C=O  72 ± 2  384 ± 2
C=CCC(C)(CCO)OC >> C[C@@H]1CO[C@](C)(CCO)C1  -96 ± 2  399 ± 2
C=CCC(C)(CCO)OC >> COC1(CCO)CCCC1  -72 ± 2  449 ± 2
C=C=C1OOC1=C=O.PC=S >> C=C=C1OO/C1=C([O-])\[S+]=C/P  -61 ± 9  -21 ± 3
C=C=C1OOC1=C=O.PC=S >> C=CC1=C(C(=O)SC=P)OO1  -300 ± 3  21 ± 9
CC1(C=N)CC2=C1CC2 >> C=C1CC/C1=C(\C)C=N  -186 ± 3  89 ± 3
CC1(C=N)CC2=C1CC2 >> C=C1CC/C1=C(/C)C=N  -183 ± 3  111 ± 3
CC1(C=N)CC2=C1CC2 >> C=C1CC(C)(C=N)C1=C  -168 ± 3  123 ± 3
CC1(C=N)CC2=C1CC2 >> C[C@@]12C=C3CC[C@]31[C@@H]2N  90 ± 3  226 ± 3